Calculated start, saddle point and product (gas phase, no zero-point energy; machine-learned potential, ±3 kJ/mol)

C=CS[C@@](O)(CC)[C@H](C)O → CC=S.CCC(=O)C(C)O

Reactant (Å):
C -2.37 -2.55 -1.44
C -1.15 -2.02 -1.44
S -0.14 -1.98 -0.01
C 0.33 -0.17 0.01
O 0.69 0.27 -1.27
C -0.86 0.61 0.59
C -0.91 2.11 0.26
C 1.59 -0.15 0.89
C 2.12 1.24 1.19
O 2.65 -0.85 0.29
H -2.92 -2.65 -2.37
H -2.82 -2.93 -0.53
H -0.69 -1.66 -2.35
H -0.10 0.53 -1.74
H -0.86 0.46 1.67
H -1.77 0.15 0.21
H -1.80 2.54 0.71
H -0.97 2.28 -0.81
H -0.04 2.65 0.62
H 1.30 -0.63 1.84
H 3.08 1.13 1.69
H 2.27 1.80 0.27
H 1.45 1.79 1.86
H 2.29 -1.65 -0.12

Transition state (Å), 118 kJ/mol above it:
C -1.46 -1.73 -1.98
C -0.52 -2.51 -1.31
S -0.25 -2.38 0.34
C 0.08 0.07 0.10
O -0.09 0.28 -1.14
C -1.02 0.51 1.05
C -1.32 2.00 0.92
C 1.52 -0.01 0.62
C 2.11 1.39 0.68
O 2.35 -0.76 -0.22
H -1.57 -1.84 -3.05
H -2.34 -1.41 -1.43
H 0.20 -3.06 -1.91
H -0.74 -0.60 -1.70
H -0.75 0.24 2.07
H -1.91 -0.06 0.80
H -2.17 2.26 1.54
H -1.55 2.25 -0.11
H -0.48 2.62 1.24
H 1.49 -0.44 1.63
H 3.15 1.31 0.99
H 2.06 1.85 -0.30
H 1.58 2.01 1.40
H 2.00 -1.66 -0.23

Product (Å), at -17 kJ/mol:
C -1.52 -2.58 -1.76
C -0.59 -2.59 -0.59
S -1.03 -2.75 0.96
C 0.10 0.56 -0.08
O -0.24 0.60 -1.25
C -0.81 1.01 1.03
C -1.24 2.46 0.84
C 1.49 0.04 0.27
C 2.34 1.18 0.83
O 2.09 -0.52 -0.87
H -1.23 -3.36 -2.46
H -2.55 -2.72 -1.45
H 0.46 -2.47 -0.83
H -1.41 -1.63 -2.28
H -0.33 0.87 2.00
H -1.68 0.35 1.00
H -1.97 2.75 1.59
H -1.69 2.59 -0.15
H -0.39 3.14 0.91
H 1.37 -0.74 1.03
H 3.33 0.80 1.05
H 2.43 1.97 0.09
H 1.91 1.59 1.74
H 1.55 -0.21 -1.62

Changing bonds at start, saddle and product (Å; atoms numbered as listed): S3–C4 1.87, 2.48, 3.64; O5–H14 0.96, 1.23, 2.72; C1–H14 3.84, 1.37, 1.09


NC(F)=C=CC(O)Cl → N/C(F)=C/C(Cl)C=O

Reactant (Å):
N -2.27 -1.01 0.34
C -1.64 0.20 0.10
F -2.36 1.22 0.59
C -0.48 0.42 -0.48
C 0.75 0.56 -0.90
C 1.93 0.38 0.02
O 1.61 0.21 1.34
Cl 2.84 -1.07 -0.63
H -1.83 -1.78 -0.13
H -3.26 -0.97 0.14
H 0.99 0.80 -1.93
H 2.64 1.19 -0.06
H 0.77 -0.26 1.39

Transition state (Å), 120 kJ/mol above it:
N -2.41 -0.92 0.18
C -1.58 0.07 -0.11
F -2.20 1.10 -0.65
C -0.24 0.09 0.18
C 0.75 0.64 -0.54
C 2.06 0.41 0.19
O 1.84 -0.13 1.35
Cl 2.92 -0.77 -1.11
H -2.04 -1.75 0.61
H -3.38 -0.86 -0.06
H 0.70 1.10 -1.52
H 2.76 1.25 0.15
H 0.54 -0.35 1.12

Product (Å), at -100 kJ/mol:
N -2.37 -1.14 -0.01
C -1.32 -0.32 -0.32
F -1.69 0.61 -1.21
C -0.05 -0.39 0.10
C 1.00 0.49 -0.43
C 2.00 0.95 0.61
O 1.92 0.66 1.78
Cl 2.04 -0.35 -1.67
H -2.20 -1.75 0.77
H -3.26 -0.66 0.05
H 0.60 1.35 -0.95
H 2.83 1.56 0.22
H 0.21 -1.12 0.85

Bond lengths, start to saddle to product (Å; atoms in order): C6–Cl8 1.83, 1.95, 2.63; O7–H13 0.96, 1.34, 2.64; C4–H13 2.35, 1.29, 1.08; C5–Cl8 2.67, 2.65, 1.82